Loss of acetaldehyde, calculated barrier and reaction energy (electronic energies, gas phase; products apart; closed-shell steps only)

barrier, reaction energy in kJ/mol
- COC#CC(=O)C(C)O → CC=O.COC=C=C=O: 173 ± 2, 10 ± 2
- CCO[C@@H](N)C(=O)[C@H](Br)OC → CC=O.COC(Br)/C(O)=C\N: 209 ± 3, 49 ± 3
- C=C[C@@H](OS)N(C)O[C@H](C)O → C=CC(OS)N(C)O.CC=O: 210 ± 3, 64 ± 3
- COPS[C@@H](C)O[C@H](C)O → CC=O.COPSC(C)O: 211 ± 3, 74 ± 3
- C[C@@H](N)CO[C@@H](C)N → CC(N)CN.CC=O: 321 ± 2, 47 ± 2
- COC(C)(S)C(C)=O → CC=O.COC(C)=S: 338 ± 3, 44 ± 2